Calculated reaction energies (electronic energies, gas phase; relative to separate molecules; ±0.8 kcal/mol)

Reactions of N#C/C=C/c1ccccc1.S
  N#CCC(S)c1ccccc1   energy change -16 kcal/mol  (addition)